Lowest calculated barriers found (gas phase, electronic energies; products apart; closed-shell steps only; machine-learned potential)

{
  "reactant": "C/C=C(\\O)COC(F)(F)F",
  "reactions_kcal_mol": [
    {
      "product": "CCC(=O)COC(F)(F)F",
      "barrier": 65.6,
      "reaction_energy": -7.3,
      "error": 0.7,
      "type": "[1,3] hydrogen shift"
    },
    {
      "product": "CC/C(O)=C/OC(F)(F)F",
      "barrier": 74.6,
      "reaction_energy": 0.0,
      "error": 0.7,
      "type": "[1,3] hydrogen shift"
    },
    {
      "product": "CC=C=COC(F)(F)F.O",
      "barrier": 86.0,
      "reaction_energy": 32.4,
      "error": 0.7,
      "type": "loss of water"
    },
    {
      "product": "CC=C=O.COC(F)(F)F",
      "barrier": 112.2,
      "reaction_energy": 19.1,
      "error": 0.7
    }
  ]
}


{
  "reactant": "NC(=O)/C=C(\\O)CC(N)=O",
  "reactions_kcal_mol": [
    {
      "product": "NC(=O)CC(=O)/C=C(/N)O",
      "barrier": 4.6,
      "reaction_energy": 4.1,
      "error": 0.7,
      "type": "[1,5] hydrogen shift"
    },
    {
      "product": "N=C(O)/C=C(\\O)CC(N)=O",
      "barrier": 47.0,
      "reaction_energy": 17.6,
      "error": 0.7,
      "type": "[1,3] hydrogen shift"
    },
    {
      "product": "C=C(O)CC(N)=O.N=C=O",
      "barrier": 50.8,
      "reaction_energy": 28.0,
      "error": 0.7,
      "type": "loss of isocyanic acid"
    },
    {
      "product": "N=C(O)CC(=O)CC(N)=O",
      "barrier": 89.8,
      "reaction_energy": 16.3,
      "error": 0.7
    }
  ]
}


{
  "reactant": "CCC/C(O)=C/C1CO1",
  "reactions_kcal_mol": [
    {
      "product": "CCCC(=O)/C=C\\CO",
      "barrier": 17.3,
      "reaction_energy": -17.4,
      "error": 0.4
    },
    {
      "product": "CCCC(=O)/C=C/OC",
      "barrier": 52.8,
      "reaction_energy": -14.0,
      "error": 0.4
    },
    {
      "product": "CCCC(O)/C=C\\C=O",
      "barrier": 68.7,
      "reaction_energy": -12.9,
      "error": 2.0
    }
  ]
}